Calculated reaction energies (electronic energies, gas phase; relative to the pair in contact; products in contact; machine-learned potential)

reaction, reaction energy (kcal/mol)
CSC1=CCC1.O=P([O-])(O)O >> CSC1(OP(=O)([O-])O)CCC1  -10.7 ± 0.8
CSC1=CCC1.O=P([O-])(O)O >> COP(=O)(O)O.[S-]C1=CCC1  2.6 ± 0.8
CSC1=CCC1.O=P([O-])(O)O >> CS/C=C/CCOP(=O)([O-])O  -10.6 ± 0.8
CSC1=CCC1.O=P([O-])(O)O >> CC/C(=C\OP(=O)([O-])O)SC  -17.7 ± 0.8
CC#CC1=CCC1.O=P([O-])(O)O >> CC#C/[C-]=C/CCOP(=O)(O)O  41.9 ± 0.8
CC#CC1=CCC1.O=P([O-])(O)O >> [CH-]=C(C#CC)CCOP(=O)(O)O  48.8 ± 0.8
CC#CC1=CCC1.O=P([O-])(O)O >> O=P(O)(O)OC1=CCC1.[C-]#CC  66.8 ± 0.9
CS(=O)C1=CCC1.[F-] >> C/S([O-])=C1\CCC1F  3.2 ± 0.6
CS(=O)C1=CCC1.[F-] >> [CH2-]/C(=C\CF)S(C)=O  -2.7 ± 0.6
CS(=O)C1=CCC1.[F-] >> CS([O-])=C=CCCF  5.7 ± 0.6
O=[N+]([O-])c1ccc(C2=CCC2)cc1.[F-] >> [O-][N+]([O-])=C1C=CC(=C2CCC2F)C=C1  -5.0 ± 1.0
O=[N+]([O-])c1ccc(C2=CCC2)cc1.[F-] >> [O-][N+]([O-])=C1C=CC(=C=CCCF)C=C1  7.4 ± 1.0
O=[N+]([O-])c1ccc(C2=CCC2)cc1.[F-] >> [O-][N+]([O-])=C1C=CC(=C(F)C2CC2)C=C1  1.6 ± 1.0
FC(F)C1=CCC1.[OH3+] >> F.F[CH+]C1=CCC1.O  -1.7 ± 0.6
FC(F)C1=CCC1.[OH3+] >> [OH2+]C1(C(F)F)CCC1  -12.3 ± 0.6
CC(=O)C1=CCC1.[O-]O >> C=C([O-])C1=CCC1.OO  -11.3 ± 0.4
CC(=O)C1=CCC1.[O-]O >> [CH2-]/C(=C\COO)C(C)=O  -11.9 ± 0.4
C1=CCC1.[OH-] >> O.[C-]1=CCC1  5.2 ± 0.2
C1=CCC1.[OH-] >> C1=CC[CH-]1.O  6.2 ± 0.2
CCC1=CCC1.[OH-] >> C[CH-]C1=CCC1.O  1.5 ± 0.3
CCC1=CCC1.[OH-] >> CCC1=CC[CH-]1.O  8.7 ± 0.3
CCC1=CCC1.[OH-] >> CCC1=C[CH-]C1.O  10.5 ± 0.3